Cycloaddition, calculated barrier and reaction energy (electronic energies, gas phase; relative to separate molecules; ±4 kJ/mol)

barrier, reaction energy in kJ/mol
NCc1ccccc1.O=[O+][O-] → NCC1=CC=C[C@@H]2OOO[C@H]12: 47, -100
NCc1ccc(C(F)(F)F)cc1.O=[O+][O-] → NCC1=CC=C(C(F)(F)F)[C@@H]2OOO[C@H]12: 54, -95
N#Cc1ccc(CN)cc1.O=[O+][O-] → N#C[C@@]12C=CC(CN)=C[C@@H]1OOO2: 77, -71
C#[N+][O-].NCc1ccc(Cl)cc1 → NCC1=C[C@@H]2ON=C[C@]2(Cl)C=C1: 106, -51
O=C/C=C/c1ccc(C(F)(F)F)cc1.O=[O+][O-] → O=C/C=C/C1=C[C@@H]2OOO[C@]2(C(F)(F)F)C=C1: 80, -86
Nc1ccc(/C=C/C=O)cc1.O=[O+][O-] → NC1=CC=C(/C=C/C=O)[C@@H]2OOO[C@H]12: 59, -101